Calculated barriers for different R in [R]CN=C=N with methanethiolate (addition) (electronic energies, gas phase; relative to the pair in contact; lowest routes found; from a machine-learned potential, ±0.03 eV)

R = oxiranyl: C[S-].N=C=NCC1CO1 → CS/C([NH-])=N\CC1CO1

barrier, eV
C[S-].N=C=NC[N+](=O)[O-] → CS/C([NH-])=N\C[N+](=O)[O-]: 0.09
C[S-].N=C=NCC1CCC1 → CS/C([NH-])=N\CC1CCC1: 0.77
C[S-].N=C=NCC(F)F → CS/C([NH-])=N\CC(F)F: 0.19
C[S-].N=C=NCC1CO1 → CS/C([NH-])=N\CC1CO1: 0.27
CN=C=N.C[S-] → C/N=C(/[NH-])SC: 0.41
C[S-].N#CCN=C=N → CS/C([NH-])=N\CC#N: 0.07